Isomers by computed energy, kcal/mol (gas phase, no zero-point energy; best shapes found; machine-learned potential)

isomer,energy
C=C1C=NCC1=N,0.0
CC1=CN=CC1=N,0.6 ± 0.5
C=C/C=N\CC#N,8.1 ± 0.5
C=C(C#N)/C=N\C,8.6 ± 0.5
N=C1C=N[C@H]2C[C@@H]12,8.8 ± 0.5
C=C1C=[NH+][CH-]C1=N,21.3 ± 2.1

---

isomer,energy
C[C@H](O)C[C@@H](C)[C@H](C)CC#N,0.0
C[C@H](O)C[C@H]1CC(=N)C[C@H]1C,0.9 ± 0.8
C[C@H](O)C[C@@H](C)[C@H](C)C=C=N,27.0 ± 0.8